[4+2] cycloaddition: 12 computed examples (electronic energies, gas phase; relative to separate molecules; closed-shell steps only; machine-learned potential, ±0.04 eV)

reaction energy, barrier in eV
CC=C=CN=O.O=C1NC1(F)Cl | C/C=C1/C=NO[C@@]2(N[C@@]2(F)Cl)O1 | -2.30 | 0.78
CSc1cocn1.N=C/C=C\F | CSC1=N[C@@H]2O[C@H]1[C@@H](F)[C@H]2C=N | -0.79 | 1.08
C/C=C1/N=CS1.CSC1=NC1C | CS[C@]12[C@H](C)C3=N[C@H](S3)N1[C@@H]2C | 0.36 | 1.15
N/C(O)=C/P.SC1=CC=CC1 | N[C@@]1(O)[C@H](P)[C@@H]2C=C[C@@]1(S)C2 | -0.83 | 1.17
CSc1cocn1.N=C/C=C\F | CSC1=N[C@@H]2O[C@H]1N[C@@H]2/C=C\F | -0.36 | 1.27
C#CS/C=C/C.CC1C=CC=N1 | C/C=C/SC1=CN2C=C[C@@H]1[C@@H]2C | -0.70 | 1.28
C/C=C1/N=CS1.CSC1=NC1C | CS[C@@]12[C@@H]3N=C(S3)[C@@H](C)N1[C@H]2C | 0.20 | 1.31
N/C(O)=C/P.SC1=CC=CC1 | N[C@@]1(O)[C@@H]2C=C[C@@](S)(C2)[C@@H]1P | -0.81 | 1.32
C/C=C1/N=CS1.CSC1=NC1C | CS[C@]12[C@@H]3N=C(S3)[C@@H](C)N1[C@@H]2C | 0.34 | 1.40
C#CC(=C)O.C#CCC(O)Cl | OC1=C=CC=C(CC(O)Cl)C1 | -1.58 | 1.45
O=CNC(=O)F.Oc1ccco1 | O=CN[C@@]1(F)O[C@H]2C=C[C@]1(O)O2 | 0.58 | 1.70
Cc1cscnc1=S.O=c1[nH]o[nH]on1Cl | CC1=CS[C@@H]2N=C1SO[C@@]21NONON1Cl | 2.35 | 2.61